Calculated start, saddle point and product (gas phase, no zero-point energy; ±3 kJ/mol)

C[C@@]1(Cl)CCCC[C@H]1O → C[C@]1(O)CCCC[C@@H]1Cl

22
reactant, positions in Å
C -1.506 -1.863 0.370
C -0.330 -0.909 0.341
Cl 0.932 -1.604 1.457
C 0.253 -0.784 -1.073
C 0.921 0.568 -1.365
C 1.550 1.173 -0.116
C 0.508 1.411 0.987
C -0.692 0.461 0.922
O -1.765 1.001 0.151
H -2.317 -1.441 -0.219
H -1.851 -2.021 1.390
H -1.218 -2.825 -0.052
H -0.560 -0.951 -1.781
H 0.965 -1.596 -1.216
H 0.185 1.265 -1.779
H 1.671 0.440 -2.144
H 2.317 0.492 0.252
H 2.048 2.110 -0.363
H 0.984 1.319 1.962
H 0.108 2.426 0.929
H -1.101 0.312 1.921
H -1.393 1.539 -0.549

22
transition state, 195 kJ/mol above the reactant
C -1.637 -1.792 0.280
C -0.730 -0.636 0.062
Cl 1.230 -1.702 1.707
C 0.071 -0.586 -1.200
C 0.827 0.724 -1.401
C 1.584 1.108 -0.137
C 0.648 1.316 1.050
C -0.474 0.317 1.107
O -1.712 0.767 0.179
H -2.305 -1.905 -0.573
H -2.212 -1.675 1.193
H -1.009 -2.674 0.379
H -0.580 -0.822 -2.043
H 0.782 -1.406 -1.083
H 0.143 1.528 -1.705
H 1.516 0.604 -2.236
H 2.268 0.299 0.119
H 2.167 2.014 -0.302
H 1.198 1.219 1.982
H 0.198 2.314 1.038
H -0.914 0.110 2.068
H -1.351 1.399 -0.458

22
product, -30 kJ/mol relative to the reactant
C -1.704 -1.694 0.262
C -0.895 -0.431 0.059
Cl 0.999 -1.426 1.801
C 0.002 -0.528 -1.173
C 0.854 0.723 -1.382
C 1.676 1.046 -0.138
C 0.782 1.178 1.089
C -0.072 -0.062 1.307
O -1.865 0.609 -0.102
H -2.337 -1.853 -0.609
H -2.343 -1.590 1.138
H -1.058 -2.557 0.397
H -0.634 -0.718 -2.039
H 0.658 -1.392 -1.050
H 0.221 1.580 -1.637
H 1.508 0.576 -2.241
H 2.402 0.248 0.033
H 2.239 1.968 -0.283
H 1.370 1.372 1.984
H 0.104 2.029 0.966
H -0.760 0.076 2.138
H -1.438 1.371 -0.496

Changing bonds at start, saddle and product (Å; atoms numbered as listed): C2–Cl3 1.82, 2.77, 2.76; C8–O9 1.43, 1.61, 2.38; C2–O9 2.40, 1.72, 1.43; Cl3–C8 2.68, 2.71, 1.80